Calculated reaction path (electronic energies, gas phase; machine-learned potential, ±3 kJ/mol)

C=C(O)CS/C=C(\C)O → C=C(O)CC(C)(O)C=S ([3,3] sigmatropic shift)

Reactant (Å):
C 1.8 1.1 -0.2
C 1.5 0.1 -1.0
O 1.1 0.2 -2.3
C 1.6 -1.3 -0.5
S -0.1 -2.1 -0.3
C -0.6 -1.2 1.1
C -1.5 -0.1 1.0
C -2.0 0.5 -0.2
O -1.9 0.4 2.2
H 1.7 2.1 -0.6
H 2.1 1.0 0.8
H 1.0 1.1 -2.5
H 2.1 -1.4 0.4
H 2.1 -2.0 -1.3
H -0.3 -1.6 2.1
H -3.1 0.4 -0.2
H -1.6 0.0 -1.1
H -1.7 1.6 -0.2
H -2.4 1.2 2.0

Transition state (Å), 116 kJ/mol above it:
C 0.9 0.7 0.2
C 1.4 -0.1 -0.8
O 1.1 0.3 -2.1
C 1.7 -1.4 -0.6
S -0.2 -2.3 -0.1
C -0.6 -1.2 1.1
C -0.9 0.1 0.8
C -1.7 0.5 -0.4
O -1.1 0.9 1.9
H 0.7 1.8 0.0
H 1.4 0.6 1.2
H 0.7 1.2 -2.1
H 2.2 -1.6 0.3
H 2.0 -2.0 -1.5
H -0.4 -1.4 2.1
H -2.8 0.4 -0.2
H -1.5 -0.1 -1.3
H -1.6 1.6 -0.7
H -1.5 1.8 1.6

Product (Å), at 23 kJ/mol:
C 0.7 0.6 0.4
C 1.4 -0.0 -0.8
O 1.0 0.4 -2.0
C 2.3 -1.0 -0.7
S -1.0 -2.6 0.1
C -0.8 -1.3 1.1
C -0.8 0.2 0.6
C -1.7 0.4 -0.5
O -1.2 0.9 1.8
H 0.7 1.7 0.2
H 1.3 0.4 1.3
H 0.4 1.1 -2.0
H 2.6 -1.4 0.3
H 2.8 -1.4 -1.6
H -0.6 -1.4 2.1
H -2.7 0.2 -0.3
H -1.4 -0.2 -1.4
H -1.6 1.5 -0.8
H -1.3 1.8 1.6

Changing bonds at start, saddle and product (Å; atoms numbered as listed): C4-S5 1.83, 2.21, 3.74; C1-C7 3.70, 2.00, 1.55